Easiest reactions found, calculated (gas phase, electronic energies; products apart; machine-learned potential, ±0.8 kcal/mol)

# CCO/C=C(/OC)OC(C)F
1. C=CF.CCOCC(=O)OC; activation energy 49.8 kcal/mol; reaction energy -3.8 kcal/mol
2. C=C.CO[C@H](C=O)O[C@H](C)F; activation energy 50.1 kcal/mol; reaction energy 7.7 kcal/mol